Hydrogen transfer between molecules: 6 computed examples (gas phase, no zero-point energy; relative to the pair in contact; products in contact)

(reaction energy, barrier; eV)
Nc1ccc(/C=C/C=O)cc1.[NH4+] | N.[NH3+]c1ccc(/C=C/C=O)cc1 | -0.06 ± 0.04 | 0.04 ± 0.04
NCC=O.[NH4+] | N.[NH3+]CC=O | 0.05 ± 0.02 | 0.12 ± 0.02
O=C/C=C\c1ccc(Cl)cc1.[F-] | F.[O-]C=C=Cc1ccc(Cl)cc1 | 0.29 ± 0.04 | 0.39 ± 0.04
CN(C)/C=C/C=O.[OH-] | O.[CH2-]N(C)/C=C/C=O | 0.30 ± 0.02 | 0.41 ± 0.02
O=C/C=C\C(F)(F)F.[O-]O | O=[C-]/C=C\C(F)(F)F.OO | 0.20 ± 0.03 | 0.48 ± 0.03
O=C/C=C\Cl.[CH2-]C#N | CC#N.O=[C-]/C=C\Cl | 0.52 ± 0.03 | 0.99 ± 0.02